Loss of propene, calculated reaction energy (electronic energies, gas phase; products apart, ions in contact; closed-shell steps only)

(reaction energy; kcal/mol)
C=CCC(CC1CCC1)N=O>>C=CC.O=N/C=C/C1CCC1  19 ± 1
CC(CS)N=O>>C=CC.O=NS  21 ± 1
C=C(SC)C(=O)C(C)C>>C=C(C=O)SC.C=CC  27 ± 1
C=CCC(Cc1cccs1)N=O>>C=CC.O=N/C=C/c1cccs1  16 ± 2
CCCOP(=O)([O-])O>>C=CC.O=P([O-])(O)O  7 ± 1
CCC(=O)[SiH](N)OC(C)C>>C=CC.CCC(=O)[SiH](N)O  16 ± 1